[R]c1ccccn1 with phosphaethene ([4+2] cycloaddition): calculated barriers for 10 substituents R (gas phase, electronic energies; relative to separate molecules; lowest routes found; ±0.8 kcal/mol)

R = trifluoromethyl: C=P.FC(F)(F)c1ccccn1 → FC(F)(F)C1=N[C@@H]2C=C[C@H]1PC2

barrier, kcal/mol
C=P.OCc1ccccn1 → OCC1=N[C@@H]2C=C[C@H]1PC2: 13.4
C=P.CN(C)c1ccccn1 → CN(C)C1=N[C@@H]2C=C[C@H]1PC2: 13.2
C=Cc1ccccn1.C=P → C=CC1=N[C@@H]2C=C[C@H]1PC2: 13.9
C=P.c1ccc(C2CO2)nc1 → C1=C[C@H]2CP[C@@H]1C([C@H]1CO1)=N2: 13.7
C=P.COc1ccccn1 → COC1=N[C@@H]2C=C[C@H]1PC2: 13.3
C=P.FCc1ccccn1 → FCC1=N[C@@H]2C=C[C@H]1PC2: 14.5
C=P.FC(F)(F)c1ccccn1 → FC(F)(F)C1=N[C@@H]2C=C[C@H]1PC2: 14.9
C=P.CCc1ccccn1 → CCC1=N[C@@H]2C=C[C@H]1PC2: 14.5
C=P.C[Si](C)(C)c1ccccn1 → C[Si](C)(C)C1=N[C@@H]2C=C[C@H]1PC2: 13.5
C=P.CC(=O)c1ccccn1 → CC(=O)C1=N[C@@H]2C=C[C@H]1PC2: 14.3